Lowest calculated barriers found (electronic energies, gas phase; reactants and products apart; closed-shell steps only)

Start: C=CC=C.N#C/C=C\c1ccco1

| product | barrier (kcal/mol) | reaction energy (kcal/mol) |
|---|---|---|
| N#C/C=C\[C@]12CC=CC[C@H]1C=CO2 | 29.4 ± 0.9 | -18.9 ± 0.9 |

Start: [BH3-]N(C#[NH+])CC

| product | barrier (kcal/mol) | reaction energy (kcal/mol) |
|---|---|---|
| BN(C=N)CC | 15.9 ± 0.5 | -40.9 ± 0.4 |
| C=C.[BH3-]N=C=[NH2+] | 48.9 ± 0.4 | 19.0 ± 0.4 |
| BN=C=N.CC | 65.2 ± 0.5 | -19.6 ± 0.4 |
| [BH3-]/[N+](C=N)=C\C | 69.7 ± 0.4 | -6.2 ± 0.4 |
| [BH3-]/[N+](C#N)=C\C.[H][H] | 73.7 ± 0.4 | 27.5 ± 0.4 |

Start: N#C/C=C/C#N.NO

| product | barrier (kcal/mol) | reaction energy (kcal/mol) |
|---|---|---|
| N#CCC(C#N)NO | 40.8 ± 0.6 | -19.5 ± 0.6 |

Start: N#C/C=C\C(N)=O.c1ccoc1

| product | barrier (kcal/mol) | reaction energy (kcal/mol) |
|---|---|---|
| N#C[C@H]1[C@@H](C(N)=O)[C@@H]2C=C[C@H]1O2 | 17.0 ± 0.8 | -12.9 ± 0.8 |
| N#C/C=C\[C@]1(N)O[C@H]2C=C[C@@H]1O2 | 40.0 ± 0.9 | 18.5 ± 0.8 |
| NC(=O)[C@H]1C=C=N[C@H]2OC=C[C@H]21 | 46.3 ± 0.8 | 28.0 ± 0.9 |
| NC(=O)[C@H]1C=C=N[C@@H]2OC=C[C@@H]21 | 46.4 ± 0.8 | 27.8 ± 0.9 |
| N#C[C@H]1C=C(N)O[C@H]2OC=C[C@H]21 | 62.7 ± 0.8 | -0.4 ± 0.8 |
| N#C/C=C\C(=O)NC1C=COC1 | 63.0 ± 0.8 | -0.7 ± 0.8 |

Start: N#C/C=C\B(O)O.O=[O+][O-]

| product | barrier (kcal/mol) | reaction energy (kcal/mol) |
|---|---|---|
| N#C[C@H]1OOO[C@H]1B(O)O | 10.2 ± 0.7 | -45.1 ± 0.7 |

Start: CCC1(C)[BH2-][S+]1CC(C)[SiH3]

| product | barrier (kcal/mol) | reaction energy (kcal/mol) |
|---|---|---|
| CC[C@H](C)BSC[C@H](C)[SiH3] | 32.2 ± 0.7 | -20.7 ± 0.7 |
| C=C([BH2-][SH+]CC(C)[SiH3])CC | 48.2 ± 0.7 | 16.1 ± 0.7 |

Start: CP(C)C.N#C/C=C/[N+](=O)[O-]

| product | barrier (kcal/mol) | reaction energy (kcal/mol) |
|---|---|---|
| CP(C)(C)=O.N#C/C=C/N=O | 23.1 ± 2.2 | -45.1 ± 0.8 |
| CP(C)CC(C#N)/C=[N+](/[O-])O | 54.6 ± 0.8 | -11.7 ± 0.8 |

Start: C=CC#N.CCO

| product | barrier (kcal/mol) | reaction energy (kcal/mol) |
|---|---|---|
| CCOCCC#N | 44.9 ± 0.5 | -17.0 ± 0.5 |
| C=CC(=N)OCC | 50.9 ± 0.5 | -13.9 ± 0.5 |
| CCOCC=C=N | 53.1 ± 0.5 | 9.6 ± 0.5 |
| CCOC(C)C#N | 55.2 ± 0.5 | -17.3 ± 0.5 |
| C=C=C=N.CCO | 71.0 ± 0.5 | 39.7 ± 0.5 |
| N=C=CCCCO | 84.6 ± 0.5 | 2.3 ± 0.5 |

Start: C[C@]1(N)[C@H](Cl)[C@@]1(N)O

| product | barrier (kcal/mol) | reaction energy (kcal/mol) |
|---|---|---|
| C[C@]1(N)[C@H](Cl)[C@@]1([NH3+])[O-] | 43.9 ± 0.6 | 30.3 ± 0.6 |
| C[C@@]1(N)C(=N)[C@H]1Cl.O | 65.7 ± 0.6 | 27.4 ± 0.6 |
| CC1(N)C(N)=C1Cl.O | 70.3 ± 0.6 | 35.5 ± 0.6 |

Start: C=COC.N#C/C=C\C1CCC1

| product | barrier (kcal/mol) | reaction energy (kcal/mol) |
|---|---|---|
| CO/C=C/C(C=C=N)C1CCC1 | 60.5 ± 0.8 | 5.6 ± 0.8 |

Start: C=C(N)SC.CPOC(=O)Cl

| product | barrier (kcal/mol) | reaction energy (kcal/mol) |
|---|---|---|
| C=C(NC(=O)OPC)SC.Cl | 15.2 ± 0.8 | -14.3 ± 0.8 |
| CPOC(Cl)OCC(=N)SC | 62.6 ± 0.8 | 3.5 ± 0.8 |
| C=C(N)SCC(=O)OPC.Cl | 67.3 ± 0.8 | -5.0 ± 0.8 |

Start: C/C=C1/CCCC1=N

| product | barrier (kcal/mol) | reaction energy (kcal/mol) |
|---|---|---|
| C=CC1=C(N)CCC1 | 30.2 ± 0.6 | -0.8 ± 0.6 |
| C=CCC(=C=N)CC | 94.0 ± 2.1 | 28.5 ± 0.6 |
| C=CC(=C=N)CCC | 97.5 ± 2.1 | 24.8 ± 0.6 |